Isomers by computed energy, kcal/mol (gas phase, no zero-point energy; best shapes found; from a machine-learned potential, ±0.5 kcal/mol)

isomer,energy
C=CC/C(=C\C)C(=C)C,0.0
C=CCCC(C)=C=CC,13.5
CC1=C2C[C@H](CC1)[C@H]2C,32.2

isomer,energy
C/C=C1/COC(S)N1,0.0
C/C=C(CO)\N=C\S,5.0
C[C@H]1C(CO)=N[C@H]1S,10.3